Isomers by computed energy, kJ/mol (electronic energies, gas phase; best shapes found; machine-learned potential)

| isomer | energy |
|---|---|
| COC1=C[C@H]2C(=C[CH+]1)[C@H]1CC[C@]2(C)C1 | 0 |
| C=C(C)CCC=C1C=CC(=[O+]C)C=C1 | 21 ± 2 |
| COc1ccc(C2CC[C+](C)C2)cc1 | 32 ± 2 |

---

| isomer | energy |
|---|---|
| Cl/C=[O+]\Cc1ccncc1 | 0 |
| Cl[C@H]1OCC2=CC=[N+]=C[C@H]21 | 31 ± 3 |
| C=[O+]C(Cl)c1ccncc1 | 39 ± 3 |
| Cl[C@H]1OCC2=CC=[N+]=C[C@@H]21 | 50 ± 3 |

---

| isomer | energy |
|---|---|
| CP(C)(=O)CCCCCl | 0 |
| C=P(C)(O)CCCCCl | 154 ± 3 |
| CP(C)(O)=CCCCCl | 159 ± 3 |
| CP1(C)(O)CCC1CCl | 188 ± 3 |
| C=P(C)(C)OCCCCl | 190 ± 3 |

---

| isomer | energy |
|---|---|
| CSC1CCC=N1 | 0 |
| C/C=C\N=C\SC | 45 ± 2 |
| C/C=C/N=C/SC | 46 ± 2 |
| C=CC/N=C/SC | 74 ± 2 |

---

| isomer | energy |
|---|---|
| C=C(C(=O)O)C(O)O | 0 |
| C=C(C=O)C(O)(O)O | 46 ± 1 |
| C=C1C(O)OC1(O)O | 117 ± 1 |

---

| isomer | energy |
|---|---|
| CCC(=O)/C(F)=C(/C)[SiH3] | 0 |
| CC1([SiH3])CCC(O)=C1F | 13 ± 3 |
| C=C([SiH3])/C(F)=C(\O)CC | 65 ± 3 |
| C/C([SiH3])=C(\F)C1(O)CC1 | 100 ± 3 |
| C/C([SiH3])=C(/O)C1(F)CC1 | 107 ± 3 |
| CC/C(O)=C(\F)C(C)=[SiH2] | 142 ± 3 |

---

| isomer | energy |
|---|---|
| CCC(=O)/C=C(\N)NC | 0 |
| CCC(=O)/C=C(/N)NC | 0 |
| CC/C(O)=C/C(N)=N/C | 10 ± 3 |
| CCC(=O)C/C(N)=N/C | 14 ± 3 |
| C=N[C@]1(N)C[C@]1(O)CC | 157 ± 3 |
| C/C=C(\[O-])C/C(N)=[NH+]/C | 159 ± 3 |

---

| isomer | energy |
|---|---|
| C[Si](C)(C)/C=N/CC(=O)O | 0 |
| C[Si](C)(C)[C@H]1N=C[C@H](O)O1 | 49 ± 3 |
| C[Si](C)(C)/C=N/C=C(O)O | 70 ± 3 |

---

| isomer | energy |
|---|---|
| COC(=O)OC=N | 0 |
| CO/C([O-])=C\[NH+]=O | 163 ± 2 |
| COC1(O)C=NO1 | 264 ± 2 |
| CO[C@]12ON[C@H]1O2 | 384 ± 2 |

---

| isomer | energy |
|---|---|
| C=NCCc1ccccc1 | 0 |
| C1=C[C@H]2CC=NC[C@@H]2C=C1 | 53 ± 3 |
| C1=CC2=CCNCC2C=C1 | 61 ± 3 |
| C=NCC1C=CC=CC1=C | 128 ± 3 |